Loss of methanol, calculated (gas phase, no zero-point energy; products apart; closed-shell steps only; machine-learned potential, ±0.6 kcal/mol)

reaction energy in kcal/mol
CONC(S)SC(C)C → CC(C)SC(=N)S.CO: -26.9
C/C(=C/N)C(C)(C)CO → CC(C)=C(C)C=N.CO: 18.9
N#CCC(=N)CO → CO.N#CCC#N: 17.2
CO[C@]12N=CN[C@H]1OCO2 → C1=NC2OCOC2=N1.CO: 37.6
CCC(S)CCOC → C=CC(S)CC.CO: 16.4
COC1COP(C)O1 → CO.CP1O[C]CO1: 64.3
CCC(/C=C/CS)OC → CCC=C=CCS.CO: 29.3
C=C=NC(=N)OC → C=C=NC#N.CO: 23.2
CC[C@](O)(OC)[C@@H](Cl)Br → CC/C(O)=C(/Cl)Br.CO: 20.8
BNO[C@H](C)[C@@](C)(N)OC → BNO/C(C)=C(\C)N.CO: 19.3